Lowest calculated barriers found (electronic energies, gas phase; products in contact; closed-shell steps only)

# C[C+](C)C(F)(F)F
* CC(C)(F)[C+](F)F, barrier 14.9 ± 0.5 kcal/mol   energy change +6.2 ± 0.5 kcal/mol

# C[C+](C)c1ccc(F)cc1
* C=C(C)C1C=C[C+](F)C=C1, barrier 49.9 ± 0.8 kcal/mol   energy change +27.5 ± 0.7 kcal/mol

# C[CH+]CC(F)(F)F
* CC(F)C[C+](F)F, barrier 7.2 ± 0.5 kcal/mol   energy change +2.8 ± 0.5 kcal/mol
* FCCC[C+](F)F, barrier 10.8 ± 0.5 kcal/mol   energy change -3.2 ± 0.5 kcal/mol
* C/C=C/[C+](F)F.F, barrier 34.4 ± 0.5 kcal/mol   energy change -10.5 ± 0.5 kcal/mol

# C[C+](CC(C)(C)C)C(F)(F)F
* C=C=C(F)F.CF.C[C+](C)C, barrier 118.8 ± 2.1 kcal/mol   energy change +52.7 ± 0.8 kcal/mol

# C[CH+]CS(C)=O
* CC(C)C[S+]=O, barrier 26.7 ± 0.4 kcal/mol   energy change +0.2 ± 0.4 kcal/mol

# C[C+](C)F
* CC[CH+]F, barrier 41.4 ± 0.3 kcal/mol   energy change +18.2 ± 0.3 kcal/mol
* C[CH+]CF, barrier 53.8 ± 0.3 kcal/mol   energy change +23.4 ± 0.3 kcal/mol